Loss of ammonia: 10 computed examples (gas phase, electronic energies; products apart; closed-shell steps only; from a machine-learned potential)

(barrier, reaction energy; kcal/mol)
CC(C=O)CCN>>C=CC(C)C=O.N  66.6 ± 0.5  15.4 ± 0.5
CC(C)C(N)(O)CC#CC=O>>CC(C)C(=O)CC#CC=O.N  40.1 ± 0.8  9.2 ± 0.8
C=CC(=C)C(C)(N)CO>>C=CC(=C)C(=C)CO.N  75.9 ± 0.6  16.7 ± 0.6
NO[C@]12C[C@H]1CO2>>N.O=C1C=CCO1  28.1 ± 2.1  -84.3 ± 0.5
C=CS[C@H](S)O[C@@H](N)CN>>C=CSC(S)O/C=C\N.N  80.3 ± 0.7  17.7 ± 0.7
C=C(C(C)=O)C(N)N>>C=C(C=N)C(C)=O.N  54.0 ± 0.6  13.1 ± 0.6
CN1C=C([SiH3])CC1(C)N>>Cc1cc([SiH3])cn1C.N  63.2 ± 0.6  -4.6 ± 0.6
CC1=C(C)C(CN)C1>>C=C1CC(C)=C1C.N  72.4 ± 0.6  11.9 ± 0.6
CPC(N)(O)NC(C)C>>CPC(=O)NC(C)C.N  36.0 ± 0.6  -11.6 ± 0.6
C/C(=C/O)C(N)OO>>C/C(C=O)=C\OO.N  30.8 ± 0.6  11.8 ± 0.6